Computed reactions and their energies (gas phase, electronic energies; reactants and products apart; closed-shell steps only; ±3 kJ/mol)

CC1(C#N)CC=C1O
- CC(=C=N)CC=C=O: ΔE = 62 kJ/mol
- CC1(C#N)CCC1=O: ΔE = -54 kJ/mol
- CC(C#N)CC=C=O: ΔE = -50 kJ/mol


C[C@@H]1C[C@@](C)(NCN)N1P
- C=C(CC(C)NP)NCN: ΔE = -32 kJ/mol
- C/C(=N/P)NCN.C=CC: ΔE = 31 kJ/mol
- C/C(=N\CN)N(P)C(C)C: ΔE = -41 kJ/mol


CNC(O)(S)CN
- CNC(=O)CN.S: ΔE = -32 kJ/mol
- C[NH2+]C(O)([S-])CN: ΔE = 23 kJ/mol
- CNC(=S)CN.O: ΔE = -26 kJ/mol
- C/N=C(\S)CN.O: ΔE = 30 kJ/mol


C=C(C)SON.COC=N
- C=C(CC(N)OC)SON: ΔE = -40 kJ/mol
- C=C(CNCOC)SON: ΔE = -3 kJ/mol


C[C@@H]1CCO[C@]1(C)ON
- C=C1OCCC1C.[NH3+][O-]: ΔE = 196 kJ/mol
- C=C(ON)C(C)CCO: ΔE = 70 kJ/mol
- CC(=O)C(C)CC[NH2+][O-]: ΔE = 66 kJ/mol
- C/C(CCO)=C(\C)ON: ΔE = 73 kJ/mol
- C=C[C@@H](C)[C@](C)(O)ON: ΔE = 49 kJ/mol
- C=C(ON)OCCCC: ΔE = 99 kJ/mol


COC1=CCC1(Cl)CO
- C=C/C(OC)=C(/Cl)CO: ΔE = 2 kJ/mol
- C=O.COC1=C(Cl)CC1: ΔE = 95 kJ/mol
- COC1=CC/C1=C\O.Cl: ΔE = 81 kJ/mol
- C=[O+][C-]1CCC1(Cl)CO: ΔE = 196 kJ/mol
- COC1=CC=C1CO.Cl: ΔE = 236 kJ/mol
- C=O.COC1=CCC1Cl: ΔE = 96 kJ/mol


C=CCc1cccc(OC)c1
- C=C[C@@H]1[C@@H]2C=CC=C(OC)[C@H]12: ΔE = 146 kJ/mol
- C=CCC1=C=CC=C(OC)C1: ΔE = 309 kJ/mol


C=C(C)C(F)(Cl)C(C)=S
- CC1=C(F)C(C)(Cl)SC1: ΔE = -81 kJ/mol
- C=C1C[C@@](C)(S)[C@@]1(F)Cl: ΔE = 18 kJ/mol
- C=C1C[C@@](C)(S)[C@]1(F)Cl: ΔE = 23 kJ/mol
- C=C1SC(C)(C)C1(F)Cl: ΔE = -22 kJ/mol
- C=C1CS[C@@H](C)[C@]1(F)Cl: ΔE = -67 kJ/mol
- C=C(C)C(F)(Cl)C(=C)S: ΔE = 8 kJ/mol
- C=C=S.CC(C)=C(F)Cl: ΔE = 109 kJ/mol